Computed reactions, easiest found (gas phase, electronic energies; from a machine-learned potential)

reaction, barrier, reaction energy (kJ/mol)
C=C1OP(CC)C1(N)CF -> C=C(O[P-]CC)C(=[NH2+])CF | 154 ± 9 | +129 ± 9
C=C1OP(CC)C1(N)CF -> C=C1OP(CC)C1([NH3+])[CH-]F | 308 ± 3 | +293 ± 3